Calculated reaction energies (electronic energies, gas phase; reactants and products apart; closed-shell steps only; from a machine-learned potential, ±0.6 kcal/mol)

Reactions of C/N=C1/OCC1=O
1. C=NC1=C(O)CO1; ΔE +21.4 kcal/mol  ([1,5] hydrogen shift)

* * *

Reactions of CC[SiH]1CC1.CN(S)P(C)C
1. CC[Si]1(SN(C)P(C)C)CC1.[H][H]; ΔE -8.3 kcal/mol
2. CC[SiH](CC)CP(C)N(C)S; ΔE -41.9 kcal/mol

* * *

Reactions of C=C(C=O)OC(C)F
1. C=CF.CC(=O)C=O; ΔE +17.2 kcal/mol
2. C=COC(=C)C=O.F; ΔE +21.8 kcal/mol  (loss of hydrogen fluoride)
3. C=C=CO.CC(=O)F; ΔE +19.9 kcal/mol
4. C=C1O[C@@H](F)C[C@H]1O; ΔE -8.1 kcal/mol
5. CC(F)CC(=O)C=O; ΔE -9.5 kcal/mol  ([1,3] shift of a group)
6. C#CC=O.CC(O)F; ΔE +34.6 kcal/mol
7. O/C=C1\CCC(F)O1; ΔE -6.0 kcal/mol

* * *

Reactions of CO[C@@]1(F)CC2=N[C@]2(C)O1
1. C=C1N=C1C.COC(=O)F; ΔE -6.2 kcal/mol  (retro-[4+2] cycloaddition)
2. COC1=CC2=NC2(C)O1.F; ΔE +23.7 kcal/mol  (loss of hydrogen fluoride)